Easiest reactions found, calculated (electronic energies, gas phase; products apart)

From CC(C)(C)CC(C)(N)O

| product | barrier (kcal/mol) | reaction energy (kcal/mol) |
|---|---|---|
| CC(=O)CC(C)(C)C.N | 40.1 ± 0.6 | 3.4 ± 0.6 |
| CC(=N)CC(C)(C)C.O | 51.9 ± 0.6 | 8.4 ± 0.6 |
| C.CC(C)(C)CC(N)=O | 74.1 ± 0.6 | -8.6 ± 0.6 |
| CC(C)(C)C.CC(N)=O | 75.5 ± 0.6 | -7.2 ± 0.6 |
| CC(=N)O.CC(C)(C)C | 99.6 ± 2.2 | 3.4 ± 0.6 |